Calculated relative energies of isomers, kJ/mol (electronic energies, gas phase; best shapes found)

| isomer | energy |
|---|---|
| C[N+](=O)[O-] | 0 |
| CON=O | 15 ± 1 |
| C=[N+]([O-])O | 61 ± 1 |

---

| isomer | energy |
|---|---|
| CNCC(N)=O | 0 |
| C/N=C/C(N)O | 80 ± 2 |
| CN/C=C(\N)O | 100 ± 2 |
| CN[C@H]1O[C@@H]1N | 148 ± 2 |

---

| isomer | energy |
|---|---|
| CC[C@]1(C(C)=O)S[C@H]1C | 0 |
| C/C=C(/C(C)=O)C(C)S | 10 ± 3 |
| C=C/C(=C(\C)O)C(C)S | 50 ± 3 |

---

| isomer | energy |
|---|---|
| CC[C@]1(F)CPC[C@H](C)O1 | 0 |
| CCC1(F)CPC(C)(C)O1 | 0 |
| C=C(C)OC(F)(CC)CP | 110 ± 3 |